Calculated barriers for different R in [R]c1ccon1 (electronic energies, gas phase; closed-shell steps only; lowest routes found; from a machine-learned potential, ±0.5 kcal/mol)

R = fluoromethyl: FCc1ccon1 → FCC1=C=CON1

barrier, reaction energy (kcal/mol)
fluoromethyl: 110.2, +58.4
cyano: 113.4, +62.6
formyl: 115.7, +60.3
amino: 106.6, +55.7
chloromethyl: 109.0, +58.7
hydroxy: 107.7, +54.1
trifluoromethoxy: 109.6, +57.3
hydroxymethyl: 106.5, +57.0
methyl: 107.7, +60.9
dimethylamino: 105.2, +53.6
tert-butyl: 106.2, +59.2
methoxycarbonyl: 113.2, +60.5
fluoro: 109.8, +58.0
difluoromethyl: 114.2, +61.5
isopropyl: 107.2, +59.8